Lowest calculated barriers found (gas phase, no zero-point energy; relative to separate molecules; products apart, ions in contact; machine-learned potential)

CNCSS.O=NCCOP
1. C=[NH+]CSS.O[N-]CCOP; activation energy 178 ± 9 kJ/mol   reaction energy 161 ± 9 kJ/mol
2. CCOP.CN(CSS)N=O; activation energy 254 ± 3 kJ/mol   reaction energy -38 ± 3 kJ/mol

* * *

N[C@H](O)[C@@H]1NO1
1. NC=O.NC=O; activation energy 166 ± 9 kJ/mol   reaction energy -268 ± 2 kJ/mol
2. N.O=CC1NO1; activation energy 167 ± 2 kJ/mol   reaction energy 67 ± 2 kJ/mol
3. NC(O)NC=O; activation energy 175 ± 9 kJ/mol   reaction energy -268 ± 2 kJ/mol
4. N=CC1NO1.O; activation energy 255 ± 2 kJ/mol   reaction energy 67 ± 2 kJ/mol
5. N[C@H]1NO[C@@H]1O; activation energy 303 ± 2 kJ/mol   reaction energy 5 ± 2 kJ/mol

* * *

COCP(=O)(O)O
1. COCP(=O)([O-])[OH2+]; activation energy 183 ± 2 kJ/mol   reaction energy 125 ± 2 kJ/mol
2. COC=P(O)(O)O; activation energy 275 ± 2 kJ/mol   reaction energy 196 ± 2 kJ/mol
3. OP1(O)(O)COC1; activation energy 286 ± 2 kJ/mol   reaction energy 160 ± 2 kJ/mol
4. COP1(O)(O)CO1; activation energy 325 ± 3 kJ/mol   reaction energy 121 ± 2 kJ/mol
5. C=O.C=P(O)(O)O; activation energy 340 ± 2 kJ/mol   reaction energy 188 ± 2 kJ/mol

* * *

C=NC(C)CS.C=NCC=C=O
1. C/C(CS)=N/CN(C)CC=C=O; activation energy 108 ± 4 kJ/mol   reaction energy -87 ± 4 kJ/mol
2. C=NCCC(=O)SCC(C)N=C; activation energy 133 ± 4 kJ/mol   reaction energy -156 ± 4 kJ/mol
3. C=NC/C=C(/O)SCC(C)N=C; activation energy 150 ± 4 kJ/mol   reaction energy -63 ± 4 kJ/mol
4. CC(CS)NCC/N=C\C=C=O; activation energy 153 ± 4 kJ/mol   reaction energy -104 ± 4 kJ/mol
5. C=NCCC(=O)C/N=C(\C)CS; activation energy 164 ± 4 kJ/mol   reaction energy -137 ± 4 kJ/mol
6. C=NCC(C=O)C/N=C(/C)CS; activation energy 177 ± 4 kJ/mol   reaction energy -117 ± 4 kJ/mol